Isomers by computed energy, kcal/mol (gas phase, no zero-point energy; best shapes found)

FCC1=CSNSC1  0.0
NSC/C(C=S)=C\F  4.6 ± 0.6
NS/C=C(\C=S)CF  4.7 ± 0.6
FC[C@]12C[C@H]1SNS2  9.5 ± 0.6
N=[S+][CH-]/C(=C\S)CF  24.3 ± 0.6

---

C[C@H]1[SiH2]N2O[C@@H]1CCS2  0.0
C=C[C@@H](O)[C@@H](C)[SiH2]N=S  4.2 ± 2.1
C=C[C@H]1ON(S)[SiH2][C@@H]1C  14.3 ± 0.6

---

CC(=O)SCC(O)=S  0.0
CC1(O)OC(=S)CS1  5.6 ± 0.6
CC(=O)OC(=S)CS  8.3 ± 0.6
CC(=O)O/C(S)=C\S  11.9 ± 0.6
CC(=O)OC1(S)CS1  13.0 ± 0.6

---

C[C@H]1CCC[C@](C)(Cl)O1  0.0
CC(=O)CCCC(C)Cl  4.4 ± 0.6
C[C@H]1CC[C@H](Cl)[C@H](C)O1  7.1 ± 0.6
C/C=C\CCC(C)(O)Cl  16.9 ± 0.6
C=CCCCC(C)(O)Cl  18.4 ± 0.6
C/C(Cl)=C/CCC(C)O  20.2 ± 0.6
C/C(Cl)=C\CCC(C)O  21.1 ± 0.7

---

C=[N+](C)/C([O-])=C(/N)O  0.0
CN1CO/C1=C(\N)O  4.0 ± 0.6
CN1CO/C1=C(\[NH3+])[O-]  29.3 ± 0.6

---

BC1NN=C(C=C)[SiH2]1  0.0
BC1N=[N+]2CC[C-]2[SiH2]1  28.2 ± 0.6
BC1NN2CC=C2[SiH2]1  33.5 ± 0.6
[BH2-]=C1N[NH+]2CC=C2[SiH2]1  58.4 ± 0.6

---

CC#CC(C)(C)C(=S)S  0.0
C=C=C1C(C)(C)C1(S)S  26.6 ± 0.6
CC1=C=C(C)C(C)(S)S1  27.1 ± 0.6
CC1=C2C(C)(C)C2(S)S1  39.1 ± 0.6

---

CC(=O)C1=CPC1  0.0
C=C(C=P)C(C)=O  3.8 ± 0.5
C/C(O)=C1\C=PC1  4.4 ± 0.5
C=C(O)C1=CPC1  9.9 ± 0.5

---

CCC1C=NCN1C  0.0
C/C=C1\CNCN1C  3.0 ± 0.6
C=N/C=C(\CC)NC  8.6 ± 0.6
C=NC/C(CC)=N/C  12.3 ± 0.6
C=[NH+][CH-]/C(CC)=N/C  28.1 ± 0.6

---

C/C(C=O)=C(/C)CCl  0.0
CC(=C/O)/C=C(\C)Cl  5.0 ± 0.6
C[C@]1(Cl)C[C@]1(C)C=O  6.7 ± 0.6
C=C(Cl)C/C(C)=C/O  9.8 ± 0.6